Loss of acetaldehyde: 12 computed examples (gas phase, no zero-point energy; products apart; closed-shell steps only; machine-learned potential)

reaction energy, barrier in kcal/mol
- C=C=C(C)N(C)C(C)O → C=C/C(C)=N\C.CC=O: -4.8 ± 0.6, 38.8 ± 0.6
- C=C=C(C)N(C)C(C)O → C=C=C(C)NC.CC=O: +12.1 ± 0.6, 42.2 ± 0.6
- C[C@H](O)[C@H](N)C=N → CC=O.N/C=C/N: +20.2 ± 0.5, 44.5 ± 0.5
- C[C@H](O)[C@H](C)C#CN → CC=C=CN.CC=O: +14.2 ± 0.6, 45.1 ± 0.6
- C/C=N\C(=O)OCC → CC=O.CCN=C=O: +9.7 ± 0.6, 49.2 ± 0.6
- CC(Br)OS(C)(=O)=O → CC=O.CS(=O)(=O)Br: +17.1 ± 0.6, 55.7 ± 0.6
- CC(Cl)OS(C)(=O)=O → CC=O.CS(=O)(=O)Cl: +18.0 ± 0.6, 63.9 ± 0.6
- C[C@H](O)[C@H](C)C#CN → C/C=C/[C]N.CC=O: +30.9 ± 0.6, 64.6 ± 0.6
- CC(OC(F)(F)F)OS(C)(=O)=O → CC=O.CS(=O)(=O)OC(F)(F)F: +18.8 ± 0.8, 65.9 ± 0.8
- CCOC(=S)CN → CC=O.NCC=S: +23.9 ± 0.5, 70.5 ± 0.5
- C[C@H](O)[C@H](N)C=N → CC=O.N=CCN: +17.9 ± 0.5, 90.7 ± 0.5
- CCOC(=O)C(C)(C)OC → CC=O.COC(C)(C)[C]O: +77.0 ± 0.4, 104.1 ± 0.4